Computed reactant, transition state and product (electronic energies, gas phase; ±2 kJ/mol)

C#CC1=CCN=C1Cl → C#CC1=C(Cl)N=CC1 ([1,5] hydrogen shift)

Reactant (Å):
C -1.934 -0.493 -2.237
C -1.145 -0.302 -1.345
C -0.206 -0.047 -0.314
C 0.046 -0.745 0.810
C 1.135 -0.038 1.548
N 1.492 1.132 0.752
C 0.730 1.096 -0.270
Cl 0.777 2.273 -1.510
H -2.628 -0.666 -3.022
H -0.442 -1.654 1.126
H 0.818 0.291 2.540
H 2.021 -0.660 1.685

Transition state (Å), 125 kJ/mol above it:
C -2.148 -0.323 -1.972
C -1.215 -0.176 -1.220
C -0.114 -0.001 -0.347
C 0.228 -0.786 0.771
C 1.399 -0.130 1.348
N 1.738 0.964 0.626
C 0.852 1.017 -0.368
Cl 0.890 2.285 -1.510
H -2.967 -0.450 -2.636
H -0.202 -1.721 1.090
H 0.198 0.014 1.830
H 2.006 -0.507 2.154

Product (Å), at 11 kJ/mol:
C -2.266 -0.141 -1.771
C -1.277 -0.006 -1.091
C -0.127 0.127 -0.286
C 0.187 -0.678 0.939
C 1.513 -0.098 1.318
N 1.921 0.838 0.533
C 0.916 0.972 -0.450
Cl 1.122 2.123 -1.681
H -3.130 -0.251 -2.378
H 0.254 -1.748 0.732
H -0.552 -0.545 1.731
H 2.103 -0.410 2.168

Bond lengths, start to saddle to product (Å; atoms in order): C5-H11 1.09, 1.30, 2.15; C4-H11 2.16, 1.33, 1.09


NC1CC(=O)NO1 → N=CCC(=O)NO

Reactant (Å):
N 1.801 0.342 0.403
C 0.450 0.793 0.353
C -0.210 0.455 -0.974
C -0.936 -0.842 -0.678
O -1.489 -1.592 -1.444
N -0.795 -1.055 0.683
O -0.433 0.165 1.323
H 2.191 0.482 1.324
H 1.868 -0.643 0.181
H 0.412 1.846 0.613
H 0.496 0.340 -1.791
H -0.957 1.196 -1.252
H -1.557 -1.489 1.180

Transition state (Å), 194 kJ/mol above it:
N 1.685 0.380 0.616
C 0.730 1.051 0.035
C -0.245 0.489 -0.918
C -0.855 -0.888 -0.676
O -1.285 -1.568 -1.603
N -0.928 -1.202 0.622
O -0.427 -0.401 1.590
H 2.325 0.882 1.210
H 1.392 -0.543 0.957
H 0.796 2.131 0.105
H 0.240 0.453 -1.899
H -1.072 1.193 -1.012
H -1.513 -1.979 0.895

Product (Å), at 33 kJ/mol:
N 1.426 0.701 0.878
C 0.995 1.040 -0.271
C -0.378 0.648 -0.750
C -0.595 -0.857 -0.756
O -0.693 -1.506 -1.779
N -0.594 -1.444 0.469
O -0.788 -0.686 1.621
H 2.369 1.042 1.039
H 0.088 -0.271 1.748
H 1.601 1.625 -0.962
H -0.533 0.987 -1.769
H -1.121 1.107 -0.097
H -0.932 -2.389 0.550

Bond lengths, start to saddle to product (Å; atoms in order): N1-H9 1.01, 1.03, 1.87; C2-O7 1.45, 2.42, 3.12; O7-H9 2.69, 1.93, 0.98